Easiest reactions found, calculated (gas phase, electronic energies; relative to the pair in contact; products in contact; machine-learned potential, ±0.7 kcal/mol)

**C=S(=O)([O-])OCCCl.F**
- CS(=O)([O-])(F)OCCCl: reaction energy +8.7 kcal/mol   barrier 14.1 kcal/mol
- C=COS(=C)(=O)O.F.[Cl-]: reaction energy +13.0 kcal/mol   barrier 48.1 kcal/mol

**C=[N+]([O-])[O-].CC(C)(C)C1CO1**
- C=CC(C)(C)C.C=O.O=N[O-]: reaction energy -21.2 kcal/mol   barrier 43.7 kcal/mol